[R][SiH2]Cl with hydrazoic acid: calculated barriers for 5 substituents R (gas phase, electronic energies; reactants and products apart; lowest routes found; machine-learned potential, ±0.6 kcal/mol)

R = cyanomethyl: N#CC[SiH2]Cl.[N-]=[N+]=N → N#CC[SiH](N)Cl.N#N

R,barrier relative to R = H / kcal/mol,reaction energy / kcal/mol
cyanomethyl,-3.9,-97.5
2-thienyl,-2.1,-98.6
H,0.0,-96.5
isopropyl,+2.4,-96.5
vinyl,+2.9,-97.4
(R = H: 31.1 kcal/mol)